Computed reactions, easiest found (electronic energies, gas phase; reactants and products apart; closed-shell steps only; ±3 kJ/mol)

**CS/C(C)=C\C(F)F**
  CSC(C)(F)/C=C/F   barrier 249 kJ/mol   ΔE = 26 kJ/mol
  C.CC(=S)C=C(F)F   barrier 317 kJ/mol   ΔE = 74 kJ/mol
  CSC(C)=C=CF.F   barrier 330 kJ/mol   ΔE = 134 kJ/mol
  C=C=CC(F)F.CS   barrier 364 kJ/mol   ΔE = 156 kJ/mol


**BC.C/C=C/C1CCC1**
  CBC(CC)C1CCC1   barrier -27 kJ/mol   ΔE = -128 kJ/mol
  CBC(C)CC1CCC1   barrier -26 kJ/mol   ΔE = -123 kJ/mol


**CCON1C=C1.COC(O)C#N**
  CCO/C(=N\[C@@H]1C=N1)[C@@H](O)OC   barrier 113 kJ/mol   ΔE = -299 kJ/mol
  CCON1CC1N=C=C(O)OC   barrier 139 kJ/mol   ΔE = -74 kJ/mol


**C=C(C)SC.C=CC=C**
  CSC1(C)CC=CCC1   barrier 107 kJ/mol   ΔE = -170 kJ/mol
  C=CC(C)CC(=C)SC   barrier 161 kJ/mol   ΔE = -86 kJ/mol


**CC(C)=NC(F)CN**
  C=C(C)/N=C\CN.F   barrier 192 kJ/mol   ΔE = 85 kJ/mol
  C=N.CC(C)/N=C\F   barrier 238 kJ/mol   ΔE = 100 kJ/mol
  C=C(C)NC(F)CN   barrier 279 kJ/mol   ΔE = 1 kJ/mol
  C.CC1=NC(F)CN1   barrier 335 kJ/mol   ΔE = -14 kJ/mol


**C/C=N/C[C@@H](C)[C@H](N)O**
  C/C=N/CC(C)C=O.N   barrier 182 kJ/mol   ΔE = 50 kJ/mol
  C[C@H]1NC[C@@H](C)[C@@H](O)N1   barrier 227 kJ/mol   ΔE = -34 kJ/mol
  C/C=N/CC(C)C=N.O   barrier 246 kJ/mol   ΔE = 61 kJ/mol
  C/C=N/CCC.NC=O   barrier 354 kJ/mol   ΔE = 10 kJ/mol
  C/C=N/CCC.N=CO   barrier 418 kJ/mol   ΔE = 55 kJ/mol